Computed reactions, easiest found (gas phase, no zero-point energy; reactants and products apart; closed-shell steps only; machine-learned potential)

reaction, reaction energy, barrier (kcal/mol)
C=CC=C=C(Br)CC>>CCC#C/C=C\CBr  -2 ± 1  35 ± 1
C=CC=C=C(Br)CC>>CCC#C/C=C/CBr  -1 ± 1  51 ± 1
C=CC=C=C(Br)CC>>Br.C=CC=C=C=CC  +25 ± 1  51 ± 2
C=CC=C=C(Br)CC>>C=C/C=C\C(Br)=C\C  -13 ± 1  66 ± 1
C=CC=C=C(Br)CC>>C=C.C=CCC#CBr  +40 ± 1  67 ± 1
C=C/C=C(C)\C=C(\C)O>>C=CC/C(C)=C\C(C)=O  -3 ± 1  28 ± 1
C=C/C=C(C)\C=C(\C)O>>CC1=CC(C)(O)CC=C1  -14 ± 1  55 ± 2
C=NC(C)N(C)OC=N>>C=NC(C)N=C.NC=O  -31 ± 1  37 ± 1
C=NC(C)N(C)OC=N>>C=N/C(C)=N\C.NC=O  -37 ± 1  40 ± 1
C=NC(C)N(C)OC=N>>C=NC(C)N(C)NC=O  -23 ± 1  53 ± 2
C=NC(C)N(C)OC=N>>C=NC(C)N=C.N=CO  -20 ± 1  53 ± 1
C=NC(C)N(C)OC=N>>C=N/C(C)=N/C.N=CO  -24 ± 1  58 ± 1
C=NC(C)N(C)OC=N>>C=NC(OC=N)N(C)C  -27 ± 1  62 ± 1
CN(OO)SS.FC1=NNCO1>>CN(OOC1(F)NNCO1)SS  -22 ± 1  33 ± 1
C=CC1=N/C(=C/C)BC1>>C=C=C1CB/C(=C\C)N1  +23 ± 1  73 ± 1
C=C=C(C=C(C)C)C(=C)C>>C=C/C(=C\C(=C)C)C(=C)C  -8 ± 1  32 ± 1
CC/C=C1\C=NSN1>>CCCc1cnsn1  -32 ± 1  52 ± 1
CC/C=C1\C=NSN1>>CCC1N/C1=C\N=S  +45 ± 2  63 ± 1
CC/C=C1\C=NSN1>>C/C=C/C1=CNSN1  +10 ± 1  90 ± 1
CC/C=C1\C=NSN1>>C/C=C\C1=CNSN1  +12 ± 1  95 ± 1
CN1C=C(N)C1(C)C>>C/N=C/C(N)=C(C)C  -23 ± 1  28 ± 1
CN1C=C(N)C1(C)C>>C/N=C\C(N)=C(C)C  -15 ± 1  39 ± 1
CN1C=C(N)C1(C)C>>CC(C)N(C)C=C=N  +4 ± 1  91 ± 1
C#CC1=C(N=C)OO1.OCC[SiH3]>>C#CC1([SiH2]CCO)OO/C1=N/C  -38 ± 1  23 ± 1
C#CC1=C(N=C)OO1.OCC[SiH3]>>C=C=C1OOC1(N=C)[SiH2]CCO  -28 ± 1  37 ± 1
C#CC1=C(N=C)OO1.OCC[SiH3]>>C=NC1OOC1=C=C[SiH2]CCO  -31 ± 1  47 ± 1
C/C(=C\N)OC#CN=O>>C=C=CN.O=C=CN=O  -10 ± 1  34 ± 1
C[C@](N)(Cl)[C@@H](O)OC=N>>CC(=N)C(O)OC=N.Cl  +17 ± 1  26 ± 1
C[C@](N)(Cl)[C@@H](O)OC=N>>CC(N)(Cl)C=O.NC=O  +4 ± 1  42 ± 1
C[C@](N)(Cl)[C@@H](O)OC=N>>CC(N)(Cl)C=O.N=CO  +15 ± 1  56 ± 1
CC([SiH3])/C(O)=N\N(C)S>>CC([SiH3])/C(O)=[NH+]\N(C)[S-]  +26 ± 1  35 ± 1